Calculated reactions, lowest barriers found (gas phase, electronic energies; reactants and products apart; machine-learned potential, ±0.6 kcal/mol)

reaction, barrier, reaction energy (kcal/mol)
COC(=O)OCF.[SiH4]>>COC(O[SiH3])OCF  41.0  -22.0
COC(=O)OCF.[SiH4]>>CO[SiH3].O=COCF  47.5  -17.2
COC(=O)OCF.[SiH4]>>COC=O.FCO[SiH3]  49.3  -21.7
COC(=O)OCF.[SiH4]>>C.O=C(O[SiH3])OCF  76.8  -41.4
COC(=O)OCF.[SiH4]>>CF.COC(=O)O[SiH3]  78.3  -32.4
C=C(C)OC(C)(C#N)C#CO>>CC(=O)CC(O)=C=C(C)C#N  24.1  -35.4
C=C(C)OC(C)(C#N)C#CO>>CC(=O)CN=C=C(C)C#CO  36.7  5.9
C=C(C)OC(C)(C#N)C#CO>>C=C(C)OC(C)(C#N)C=C=O  62.7  -32.0
FC1(Cl)NCCO1>>Cl.FC1=NCCO1  21.5  10.2
FC1(Cl)NCCO1>>ClC1=NCCO1.F  41.3  10.2
FC1(Cl)NCCO1>>O=C(Cl)NCCF  71.7  -14.2
FC1(Cl)NCCO1>>OCC/N=C(\F)Cl  74.6  12.6
FC1(Cl)NCCO1>>C/C=[NH+]\C([O-])(F)Cl  78.3  14.6
C=CO.COC(=O)OCF>>COC(O)(CC=O)OCF  27.3  -4.9
C=CO.COC(=O)OCF>>COC(=O)CC(O)OCF  50.1  -21.3
C=CO.COC(=O)OCF>>C=COC(=O)OC.OCF  52.5  3.2
C=CO.COC(=O)OCF>>C=COC(=O)OCF.CO  53.7  7.6
C=CO.COC(=O)OCF>>COC(OCF)OCC=O  76.4  10.7
COC(=O)OCB(O)O.N>>COC(N)(O)OCB(O)O  46.5  8.6
COC(=O)OCB(O)O.N>>COC(N)=O.OCB(O)O  49.1  -0.1
COC(=O)OCB(O)O.N>>CO.NC(=O)OCB(O)O  50.7  -0.2
COC(=O)OCC=O.F>>COC(O)(F)OCC=O  32.3  5.2
COC(=O)OCC=O.F>>COC(=O)OCC(O)F  34.1  -12.8
COC(=O)OCC=O.F>>CO.O=CCOC(=O)F  45.0  11.8
COC(=O)OCC=O.F>>COC(=O)F.O=CCO  46.3  6.1
COC(=O)OCC=O.F>>COC(=O)OC.O=CF  66.8  -3.8
COC(=O)OCC=O.F>>CF.O=CCOC(=O)O  68.0  3.4
COCOC(=O)OC.NN>>COC(=O)NN.COCO  35.7  -7.8
COCOC(=O)OC.NN>>CO.COCOC(=O)NN  44.9  -3.5
COCOC(=O)OC.NN>>CNN.COC(=O)OCO  65.2  -8.3
C=CO.COC(=O)OCCO>>COC(O)(CC=O)OCCO  29.2  -3.5
C=CO.COC(=O)OCCO>>COC(=O)OCCOC(C)O  48.2  -21.3
C=CO.COC(=O)OCCO>>COC(=O)OCCOCCO  61.9  -11.0